Ring closure (ring of 4): 12 computed examples (electronic energies, gas phase; closed-shell steps only)

barrier, reaction energy in kcal/mol
S=C=CC(=S)Br>>S=C1C=C(Br)S1  10.7 ± 0.4  4.1 ± 0.4
C/C=C(\N)C(=S)C#N>>CC1SC(C#N)=C1N  28.8 ± 0.6  2.4 ± 0.6
C=C(Cl)N=C=C(S)CN>>NC/C(S)=C1\CC(Cl)=N1  36.6 ± 0.6  -6.4 ± 0.6
C=C(C)C=C=C(O)Cl>>CC1=C/C(=C(\O)Cl)C1  37.6 ± 0.6  -7.6 ± 0.6
C=N/C(=C\CCC)CO>>CCCC1CN=C1CO  41.2 ± 0.6  -0.3 ± 0.6
C#CC(N)[CH-]C#N>>N#C[C@H]1C=[C-][C@H]1N  42.6 ± 0.5  12.2 ± 0.5
C=C/C=C/C/C=C\O>>O/C=C\CC1C=CC1  47.9 ± 0.3  12.6 ± 0.3
C=C(N)C1=C(C)CCC1F>>C[C@]12CC[C@H](F)C1=C(N)C2  49.0 ± 0.8  21.1 ± 0.7
C=CC1=NCCS1>>C1=C2SCCN2C1  54.1 ± 0.5  31.9 ± 0.5
C=C(F)/C(=N\C)[SiH2]OC>>CO[SiH2]C1=C(F)CN1C  56.4 ± 0.6  14.3 ± 0.6
C=C1N=CC/C1=C/C>>CC1CC2=C1CC=N2  60.5 ± 0.6  25.2 ± 0.6
C=CC1=NC(C)(N)C1=C>>C=CC1=C2C[NH2+]C2(C)[N-]1  71.7 ± 0.7  67.6 ± 0.6